Calculated barriers (gas phase, electronic energies; relative to separate molecules; closed-shell steps only; machine-learned potential)

# C=COCC(C)(C)S

| product | barrier (kcal/mol) | kind |
|---|---|---|
| CC1OCC(C)(C)S1 | 45 ± 1 |  |
| C=COC=C(C)C.S | 70 ± 1 | loss of hydrogen sulfide |
| C=COCC(=C)C.S | 73 ± 1 | loss of hydrogen sulfide |
| C#C.CC(C)(S)CO | 83 ± 1 | loss of acetylene |

# CN1S[C@@H]2C[C@@H]21.OC1(Br)CC=N1

| product | barrier (kcal/mol) | kind |
|---|---|---|
| C[NH+]1SC2CC21.O=C1CC=N1.[Br-] | -3 ± 1 | loss of bromide |

# C/C(=C\Cl)CC(C)(C)C(C)O

| product | barrier (kcal/mol) | kind |
|---|---|---|
| C=CC(C)(C)C/C(C)=C/Cl.O | 70 ± 1 | loss of water |
| C[C@@H]1CC(C)(C)[C@@H](C)O[C@H]1Cl | 75 ± 1 |  |
| C/C(=C\Cl)CC(C)C.CC=O | 89 ± 1 | loss of acetaldehyde |
| C[C@@H]1C[C@@](C)([C@H](C)O)C[C@H]1Cl | 107 ± 1 |  |
| C.CC1=C(Cl)[C@@](C)([C@@H](C)O)C1 | 107 ± 2 | loss of methane |